Addition: 15 computed examples (gas phase, electronic energies; relative to separate molecules; closed-shell steps only; machine-learned potential)

(barrier, reaction energy; kcal/mol)
- CC(=S)N=S.CC[Si](C)(N)N → CC[Si](N)(N)CS/C(C)=N\S: 24.9 ± 2.1, -36.6 ± 2.1
- Fc1nccn1Br.O/N=C(/O)Br → O=C(Br)N(O)C1CN(Br)C(F)=N1: 25.0 ± 0.8, -20.8 ± 0.8
- CC(N)=C=S.CNC1=CCN1 → CNC1=NC[C@@H]1[C@@](C)(N)C=S: 27.2 ± 0.8, -44.5 ± 0.8
- C=C(O)/N=C/C.CC1=CN=NC1 → C/C=N/C(=O)C[C@@H]1N=NC[C@H]1C: 29.1 ± 0.8, -34.1 ± 0.8
- C=C(C=N)NC.SN=C1CNC1 → C=C(NC)C(N)N(S)C1=CNC1: 34.0 ± 0.8, -4.6 ± 0.8
- CC1CN=NS1.NCC(=O)C=S → C[C@@H]1C=NN([C@](O)(C=S)CN)S1: 34.8 ± 0.8, -9.4 ± 0.9
- CC#CC1=NC1.CN(O)C(=O)O → CC#CC1(ON(C)C(=O)O)CN1: 34.9 ± 0.8, -21.2 ± 0.8
- C/C(N)=N\[SiH3].O=c1oc(=O)c(=O)os1 → C/C(=N\[SiH3])NC1(O)OSC(=O)OC1=O: 35.8 ± 1.0, -18.1 ± 1.0
- C#CC(=C)Br.FC1=NCNC1 → C#C[C@@](C)(Br)[C@]1(F)CNC=N1: 35.8 ± 0.8, -33.8 ± 0.8
- C[C@@H]1N[C@@]1(Cl)Br.S=C=NC1CC1 → C[C@@H]1N(/C(S)=N\C2CC2)[C@@]1(Cl)Br: 37.6 ± 0.9, -2.0 ± 0.9
- CSc1coso[nH]1.SC1NC[SiH2]1 → CS[C@@]1(S[C@H]2NC[SiH2]2)COSON1: 41.2 ± 1.0, -21.2 ± 0.9
- CN(C)CS.N=C=C(Cl)CO → CN(C)CSC(=N)C(Cl)CO: 41.9 ± 0.8, -38.8 ± 0.8
- C1=NCON=C1.FC1C=CN1 → FC1=CC(N2CC=NCO2)N1: 43.6 ± 0.8, -16.4 ± 0.8
- CO/C=N/O.CSC(=N)Br → CO/C=N/OC(N)(Br)SC: 45.3 ± 0.7, -8.9 ± 0.7
- FC1=CCCC1.SCC1SS1 → F[C@@H]1CCC[C@H]1SCC1SS1: 47.5 ± 0.8, -22.9 ± 0.8